Calculated relative energies of isomers, kcal/mol (electronic energies, gas phase; best shapes found; machine-learned potential, ±0.6 kcal/mol)

C[C@H]1CO[C@H]([SiH3])[C@@]1(C)N  0.0
C=C(C)[C@](C)(N)[C@H](O)[SiH3]  6.2
C=C(C)[C-](C)[NH2+][SiH2]CO  39.5
C=C(C)C(C)([NH3+])[C-](O)[SiH3]  68.1

C=C/C(CC)=C(\CCl)N=C  0.0
C=CC(=C\C)/C(CCl)=N/C  0.6
C=CC1=C(CCl)N(C)C1C  8.6
C=N[C@]1(CCl)/C(=C/C)[C@@H]1C  16.5

C/C=C/SC(=O)Br  0.0
C/C=C/C(=O)SBr  0.2
C/C=C/OC(=S)Br  19.4

N#CC(=N)C=S  0.0
N#CC(=S)C=N  0.3
N#CC12CN1S2  36.5
N#C[C@]12N[C@H]1S2  43.1

CCSN1SCCC1C  0.0
C=CCCSNSCC  14.4
C=CC(C)N(S)SCC  20.7

C[C@]1(F)[C@@H]2C=N[C@@]1(Cl)CC2  0.0
C=C(F)C1CCC(Cl)=NC1  8.0
C=C(F)C1(Cl)CCC=CN1  10.6
[C-]#[N+][C@@]1(Cl)CCC[C@]1(C)F  13.2
C=C[C@]1(Cl)NC=C[C@]1(C)F  14.7